[1,3] hydrogen shift, calculated barrier and reaction energy (gas phase, no zero-point energy; closed-shell steps only; ±0.6 kcal/mol)

(barrier, reaction energy; kcal/mol)
C/C=C1/N=C(N=C=O)C(=O)O1>>C=CC1N=C(N=C=O)C(=O)O1  94.4  7.3
CC(=C=CN)CC(C)C>>C/C(=C/C=N)CC(C)C  51.8  -18.2
C/N=C(\C)C(N)(O)CBr>>C/N=C(\C)C([NH3+])([O-])CBr  36.6  21.7
O=C1CBC=C1Cl>>OC1=CBC=C1Cl  73.5  15.0
COC(C(=O)F)C(C)=C=N>>CO/C(C(C)=C=N)=C(/O)F  82.4  21.4
CCN/N=C(/CC)CCl>>C/C=C(\CCl)NNCC  69.6  12.2